Ring closure (ring of 4), calculated barrier (electronic energies, gas phase; closed-shell steps only; ±3 kJ/mol)

(barrier; kJ/mol)
- C/C=C(/CC)C(=C=S)CC → CCC1=C(CC)C(C)C1=S: 122
- C=C=NC(=C)C(=C)SC → C=C1CC(C(=C)SC)=N1: 148
- C/C=C(\C=S)C(C)C → CC(C)C1=CSC1C: 148
- C=C(N)/C=C/F → NC1=CC(F)C1: 150
- C=C(/N=C/C)C(C)(C)Br → CC1CC(C(C)(C)Br)=N1: 158
- C=C(O)/N=C(\Cl)[SiH2]ON → NO[SiH2]C1(Cl)CC(O)=N1: 168
- S=CC1=CCC1 → C1=C2CCC2S1: 169
- C/C=C\C=C=N[SiH](O)NC → CN[Si@H](O)/N=C1\C=C[C@H]1C: 170
- C=C(/N=C/C)C(N)Cl → C[C@H]1CC([C@H](N)Cl)=N1: 175
- C=N/C(=C\C)C(=O)OC → COC(=O)C1=NCC1C: 185
- CC(=O)C(O)=C=CBr → CC1=C(O)/C(=C/Br)O1: 218
- C#CC(CCC)N(C)C → CCCC1[C-]=C[N+]1(C)C: 241